Loss of methanol, calculated reaction energy (gas phase, no zero-point energy; products apart, ions in contact; closed-shell steps only; machine-learned potential)

(reaction energy; kJ/mol)
- CCC(N)N(C)OC → CC/C(N)=N/C.CO: -116 ± 2
- C=C[C@]1(OC)CC[C@@H]1C → C=C=C1CCC1C.CO: +128 ± 2
- CON(C)CC#N → C/N=C\C#N.CO: -67 ± 2
- CO[C@](O)(CCO)[C@H](F)S → CO.OC/C=C(/O)C(F)S: +106 ± 3
- COC1(N)CN([SiH3])CO1 → CO.N=C1CN([SiH3])CO1: +54 ± 3
- CCC(N)N(C)OC → C=NC(N)CC.CO: -58 ± 2
- NC(CO)c1ccccc1 → CO.N=Cc1ccccc1: +85 ± 3
- COC1C=CCN1C=O → CO.O=Cn1cccc1: +8 ± 3
- COC/[NH+]=C(/C)CN → C=[NH+]C(=C)CN.CO: +89 ± 2
- CC[C@](O)(OC)[C@@](N)(F)OC → CCC(O)(OC)C(=N)F.CO: +76 ± 3
- CO/C(=C/NN)CN → CO.NCC#CNN: +143 ± 2
- COCCC(C)(C)Cl → C=CC(C)(C)Cl.CO: +74 ± 2